Addition: 10 computed examples (electronic energies, gas phase; relative to separate molecules; machine-learned potential, ±0.6 kcal/mol)

reaction energy in kcal/mol
CC(C)CN=C=O.[SiH4]>>CC(C)CN([SiH3])C=O  -33
C=CC=C.O=C=NCC1CO1>>C=CCCC(=O)/N=C/C1CO1  -11
C=P.O=C=NCCO>>O=C=NCCOCP  -15
CNC.COCCN=C=O>>COCC/N=C(/O)N(C)C  -4
CN.CP(C)CN=C=O>>CN/C(O)=N\CP(C)C  -7
C#N.O=C=NCC(=O)O>>N=CO/C(O)=C/N=C=O  +19
CNC(=O)CO.NSC=O>>C/N=C(/CO)OC(O)SN  +16
BO.CCN=C=O>>BOC(=O)NCC  -17
NO.O=C=NCS>>NOC(=O)NCS  -26
CC(=O)CN=C=O.O=CO>>CC(=O)CNC(=O)OC=O  -11